Computed reactions, easiest found (electronic energies, gas phase; relative to separate molecules; products apart, ions in contact; closed-shell steps only; machine-learned potential)

Start: NC1(/N=C(\Cl)Br)CN1
1. N=C/C(N)=N\C(Cl)Br; barrier 160 ± 9 kJ/mol   energy change -93 ± 2 kJ/mol
2. N=C(CN)/N=C(\Cl)Br; barrier 161 ± 9 kJ/mol   energy change -77 ± 2 kJ/mol
3. NC1=NC(Cl)(Br)NC1; barrier 163 ± 2 kJ/mol   energy change -162 ± 2 kJ/mol  ([1,3] shift of a group)
4. C=[NH+][C-](N)/N=C(\Cl)Br; barrier 177 ± 9 kJ/mol   energy change +42 ± 2 kJ/mol  (ring opening)
5. Cl/C(Br)=N\C1=NC1.N; barrier 255 ± 2 kJ/mol   energy change +111 ± 2 kJ/mol  (loss of ammonia)
Start: N=C(CO)CON
1. NOCC1(N)CO1; barrier 183 ± 2 kJ/mol   energy change +58 ± 2 kJ/mol
2. C=C(N)CO.N=O; barrier 200 ± 2 kJ/mol   energy change +114 ± 2 kJ/mol
3. NC1(CO)CON1; barrier 271 ± 2 kJ/mol   energy change +36 ± 2 kJ/mol
4. NOC/C(N)=C\O; barrier 374 ± 2 kJ/mol   energy change +26 ± 2 kJ/mol  ([1,3] hydrogen shift)
Start: C#CC1CCS1.C=C(CO)N=O
1. C=C(CO)NOC=C=C1CCS1; barrier 102 ± 4 kJ/mol   energy change -93 ± 4 kJ/mol  (addition)
2. C=C(C/C(=C/O)N=O)C1CCS1; barrier 126 ± 4 kJ/mol   energy change -208 ± 4 kJ/mol  (addition)
3. C#CC1=[S+]CC1.C=C(CO)[N-]O; barrier 135 ± 9 kJ/mol   energy change +80 ± 9 kJ/mol  (hydrogen transfer between molecules)
4. O=NC1(CO)C=C=CCCSC1; barrier 141 ± 4 kJ/mol   energy change -160 ± 4 kJ/mol
Start: F/C(Cl)=C1/O[SiH2][SiH]1F
1. F[SiH](F)[SiH2]OC#CCl; barrier 174 ± 2 kJ/mol   energy change -83 ± 2 kJ/mol